Computed reactant, transition state and product (gas phase, electronic energies; machine-learned potential, ±0.7 kcal/mol)

NCOC(=O)CN[N+](=O)[O-] → NCOC(=O)C/N=[N+](\[O-])O ([1,3] hydrogen shift)

17
reactant, positions in Å
C 0.78 -1.61 -0.79
C -0.57 -0.97 -0.53
O -1.58 -1.34 -1.08
O -0.50 0.01 0.37
C -1.76 0.72 0.62
N 1.93 -0.89 -0.28
N 2.07 0.40 -0.77
O 1.58 0.64 -1.86
O 2.70 1.17 -0.07
N -1.56 1.81 1.48
H 0.80 -2.59 -0.31
H 0.88 -1.76 -1.86
H -2.13 1.05 -0.35
H -2.46 0.00 1.05
H 2.00 -0.83 0.73
H -0.92 2.49 1.09
H -1.23 1.53 2.39

17
transition state, 40 kcal/mol above the reactant
C 0.77 -1.61 -0.73
C -0.61 -1.01 -0.50
O -1.59 -1.47 -1.02
O -0.59 0.04 0.31
C -1.89 0.69 0.52
N 1.86 -0.85 -0.17
N 2.14 0.31 -0.71
O 1.69 0.82 -1.70
O 3.04 0.82 0.10
N -1.77 1.79 1.39
H 0.79 -2.59 -0.27
H 0.90 -1.73 -1.80
H -2.25 1.00 -0.46
H -2.56 -0.06 0.92
H 2.72 -0.33 0.64
H -1.15 2.50 1.02
H -1.46 1.52 2.31

17
product, 9 kcal/mol relative to the reactant
C 0.73 -1.63 -0.75
C -0.63 -0.99 -0.58
O -1.59 -1.36 -1.22
O -0.65 -0.03 0.34
C -1.94 0.65 0.49
N 1.82 -0.98 -0.04
N 2.08 0.14 -0.55
O 1.59 0.73 -1.50
O 3.10 0.82 0.08
N -1.81 1.76 1.35
H 0.67 -2.65 -0.37
H 0.93 -1.67 -1.83
H -2.27 0.95 -0.50
H -2.64 -0.08 0.90
H 3.35 0.20 0.79
H -1.18 2.46 0.98
H -1.52 1.50 2.27

Bond lengths, start to saddle to product (Å; atoms in order): N6-H15 1.01, 1.29, 2.11; O9-H15 2.26, 1.31, 0.97


CCOC(=O)CC(=O)OO → CCOC1(O)CC(=O)OO1

18
reactant, positions in Å
C -0.03 -0.56 -1.64
C 0.24 -0.12 -0.21
O 0.30 -0.88 0.73
O 0.39 1.19 -0.13
C 0.60 1.72 1.20
C 0.75 -1.79 -2.01
O 1.70 -1.79 -2.74
O 0.38 -2.98 -1.47
O -0.82 -2.89 -0.67
C -0.71 1.89 1.93
H -1.10 -0.75 -1.72
H 0.26 0.23 -2.32
H 1.28 1.06 1.74
H 1.09 2.68 1.03
H -0.47 -2.47 0.13
H -1.19 0.92 2.10
H -1.38 2.52 1.36
H -0.53 2.36 2.90

18
transition state, 39 kcal/mol above the reactant
C 0.92 -0.25 -1.74
C 0.69 0.09 -0.31
O 1.41 -0.43 0.65
O 0.02 1.18 -0.12
C -0.24 1.60 1.26
C 0.76 -1.72 -2.05
O 1.22 -2.26 -3.01
O 0.01 -2.42 -1.17
O -0.39 -1.60 -0.06
C -1.48 0.90 1.77
H 0.22 0.30 -2.36
H 1.94 0.03 -2.02
H 0.64 1.37 1.86
H -0.37 2.67 1.18
H 0.77 -1.34 0.62
H -1.34 -0.17 1.80
H -2.33 1.13 1.13
H -1.70 1.26 2.77

18
product, 8 kcal/mol relative to the reactant
C 0.99 -0.10 -1.83
C 0.52 -0.08 -0.40
O 1.55 -0.47 0.44
O -0.05 1.12 -0.08
C -0.32 1.39 1.31
C 0.81 -1.55 -2.19
O 1.26 -2.20 -3.08
O -0.02 -2.14 -1.26
O -0.52 -1.08 -0.39
C -1.55 0.68 1.82
H 0.35 0.52 -2.44
H 2.03 0.19 -1.94
H 0.57 1.14 1.89
H -0.45 2.46 1.34
H 1.18 -1.06 1.11
H -1.42 -0.40 1.84
H -2.41 0.91 1.19
H -1.76 1.02 2.84

Bond lengths, start to saddle to product (Å; atoms in order): O9-H15 0.98, 1.37, 2.26; C2-O9 3.00, 2.02, 1.44; O3-H15 1.86, 1.11, 0.96


O=C(COP(=O)(O)O)OCC1CC1 → O=P1(O)OCC(O)(OCC2CC2)O1

24
reactant, positions in Å
C -1.85 -1.02 -0.51
C -0.78 0.04 -0.67
O -0.83 1.16 -0.21
O 0.24 -0.44 -1.38
C 1.37 0.46 -1.54
O -3.02 -0.48 0.06
P -3.01 -0.10 1.61
O -2.06 -0.90 2.36
O -4.52 -0.24 2.04
O -2.88 1.46 1.63
C 2.19 0.55 -0.30
C 3.07 -0.60 0.07
C 3.68 0.66 -0.45
H -1.44 -1.81 0.12
H -2.11 -1.42 -1.48
H 0.99 1.43 -1.86
H 1.94 0.00 -2.35
H -4.65 -1.07 2.52
H -2.16 1.71 1.03
H 1.74 1.11 0.51
H 3.18 -0.83 1.12
H 3.06 -1.46 -0.58
H 4.08 0.65 -1.45
H 4.20 1.30 0.24

24
transition state, 30 kcal/mol above the reactant
C -2.15 -0.74 -1.19
C -0.93 0.12 -0.92
O -0.96 1.42 -0.97
O 0.18 -0.47 -1.21
C 1.43 0.28 -1.08
O -3.21 -0.44 -0.31
P -2.64 0.35 0.99
O -1.22 -0.16 1.05
O -3.54 -0.12 2.19
O -2.80 1.80 0.75
C 1.91 0.26 0.33
C 2.66 -0.95 0.81
C 3.40 0.34 0.54
H -1.84 -1.78 -1.09
H -2.48 -0.54 -2.21
H 1.25 1.29 -1.44
H 2.11 -0.24 -1.74
H -3.37 -1.04 2.43
H -1.75 1.78 -0.41
H 1.27 0.75 1.05
H 2.52 -1.25 1.83
H 2.81 -1.76 0.10
H 4.03 0.39 -0.33
H 3.75 0.91 1.39

24
product, 19 kcal/mol relative to the reactant
C -2.16 -0.63 -1.32
C -0.96 0.22 -0.87
O -0.94 1.49 -1.43
O 0.18 -0.45 -1.16
C 1.43 0.23 -0.92
O -3.22 -0.36 -0.39
P -2.72 0.54 0.81
O -1.15 0.34 0.56
O -3.06 -0.22 2.14
O -3.18 1.92 0.82
C 1.85 0.16 0.52
C 2.47 -1.11 1.02
C 3.33 0.11 0.80
H -1.90 -1.69 -1.27
H -2.47 -0.35 -2.32
H 1.35 1.25 -1.27
H 2.14 -0.31 -1.54
H -2.79 -1.14 2.13
H -1.55 2.06 -0.95
H 1.24 0.72 1.21
H 2.27 -1.40 2.04
H 2.57 -1.92 0.32
H 4.00 0.11 -0.05
H 3.69 0.65 1.66

Changing bonds at start, saddle and product (Å; atoms numbered as listed): O10-H19 0.97, 1.57, 2.40; C2-O8 3.42, 2.01, 1.45; O3-H19 1.90, 1.03, 0.97